Loss of water: 15 computed examples (gas phase, electronic energies; closed-shell steps only)

(barrier; kcal/mol)
NNC(O)PC=O>>NN/C=P/C=O.O  47.5 ± 0.6
OC1N=C(F)CCO1>>FC1=CCOC=N1.O  56.9 ± 0.6
C=C[C@@H](Cl)C(=S)[C@@H](N)O>>C=CC(Cl)C(=S)C=N.O  56.9 ± 0.7
CC(=O)[C@@](C)(NO)[C@H](O)NO>>CC(=O)C(C)(NO)C(=N)O.O  62.1 ± 0.8
CONC(CO)C(N)=S>>C=C(NOC)C(N)=S.O  66.2 ± 0.6
CCOC(C)N(C)O>>CCO/C(C)=N\C.O  68.4 ± 0.6
CCC(O)OCNC>>C/C=C/OCNC.O  70.1 ± 0.6
CC(O)P(C#N)CO>>C=CP(C#N)CO.O  70.8 ± 0.6
C=C([SiH3])CCC(C)O>>C=C([SiH3])C/C=C/C.O  70.8 ± 0.6
CC(C)=C(C)/C(O)=C/N>>C=C(C)C(C)=C=CN.O  76.1 ± 0.7
CN(C)C(CN)CO>>C=C(CN)N(C)C.O  76.3 ± 0.6
CO[C@@H](Br)[C@](S)(Br)[C@@H](C)O>>C=C[C@@](S)(Br)[C@H](Br)OC.O  76.4 ± 0.7
C=CN(O)C(C)C(=O)Br>>C=C=NC(C)C(=O)Br.O  76.8 ± 2.1
CC[C@@]1(C)OC[C@@H]1O>>CCC1(C)C=CO1.O  80.9 ± 0.3
CC/C(=C(/C)O)C(C)CC>>C=C=C(CC)C(C)CC.O  81.0 ± 0.4